Loss of hydrogen, calculated (gas phase, no zero-point energy; products apart; closed-shell steps only)

(reaction energy; kcal/mol)
COCC(C[SiH3])NO → COCC1C[SiH2]ON1.[H][H]: -6.3 ± 0.6
CC/C(N)=C(/S)OC → CCC(=N)C(=S)OC.[H][H]: 17.1 ± 0.6
ClC1=CCOC1 → Clc1ccoc1.[H][H]: 16.2 ± 0.4
CCC/C(C)=C(\S)Cl → CC/C=C(/C)C(=S)Cl.[H][H]: 31.4 ± 0.6
CC(O)C[NH+](Br)[BH2-]C=O → CC(O)CN(Br)BC=O.[H][H]: 16.3 ± 0.6
[BH3-]/[N+](C)=C/Cl → B/[N+]([CH2-])=C/Cl.[H][H]: 52.7 ± 0.5
CC1=C(O)CP1Cl → C=C1C(=O)CP1Cl.[H][H]: 33.1 ± 0.5
CC(Br)C(=N)C[SiH3] → N=C1C[SiH2]CC1Br.[H][H]: 14.2 ± 0.5
C=C(CO)CO → C=C(C=O)CO.[H][H]: 20.8 ± 0.2
OCCPS → O=CCPS.[H][H]: 24.3 ± 0.3
C[SiH2]C#CF → C=[SiH]C#CF.[H][H]: 58.1 ± 0.4
CCC(O)NPC → CC/C(O)=N/PC.[H][H]: 21.1 ± 0.5